Substituent effects on [R]CN(C)C=O (loss of formaldehyde), calculated (electronic energies, gas phase; products apart; closed-shell steps only; lowest routes found; machine-learned potential)

R = cyclopropyl: CN(C=O)CC1CC1 → C=NCC1CC1.C=O

| R | barrier (kJ/mol) | reaction energy (kJ/mol) |
|---|---|---|
| trifluoromethyl | 379 ± 3 | 178 ± 3 |
| methoxycarbonyl | 390 ± 3 | 188 ± 3 |
| phenyl | 385 ± 3 | 185 ± 3 |
| methylthio | 398 ± 2 | 187 ± 2 |
| fluoromethyl | 392 ± 2 | 180 ± 2 |
| cyclopropyl | 389 ± 2 | 181 ± 2 |
| bromo | 395 ± 2 | 175 ± 2 |
| 2-oxopropyl | 394 ± 3 | 182 ± 3 |
| methoxy | 388 ± 2 | 185 ± 2 |
| 2-hydroxyethyl | 399 ± 2 | 169 ± 2 |
| acetyl | 395 ± 2 | 183 ± 2 |
| methyl | 387 ± 2 | 178 ± 2 |
| silyl | 389 ± 2 | 182 ± 2 |
| H | 387 ± 2 | 179 ± 1 |
| mercapto | 386 ± 2 | 187 ± 2 |